Calculated reactions, lowest barriers found (electronic energies, gas phase; products apart; from a machine-learned potential)

CSNC#CN

| product | reaction energy (kcal/mol) | barrier (kcal/mol) |
|---|---|---|
| C=S.N=C=CN | +7 ± 1 | 32 ± 1 |
| CSN[C]C=N | +10 ± 1 | 71 ± 1 |

C#CC(CCOC)(OC)OC

| product | reaction energy (kcal/mol) | barrier (kcal/mol) |
|---|---|---|
| C=C=C(CCOC)OC.C=O | +11 ± 1 | 45 ± 1 |
| C=C=C(OC)OC.C=COC | +22 ± 1 | 56 ± 1 |
| C#CC(C=C)(OC)OC.CO | +19 ± 1 | 72 ± 1 |
| C=O.COCCC1(OC)C=C1 | +30 ± 1 | 72 ± 1 |
| C#CC(CC)(OC)OC.C=O | +9 ± 1 | 89 ± 2 |
| C.C#CC(CC=O)(OC)OC | -1 ± 1 | 93 ± 2 |
| C#CC.COCCC(=O)OC | -21 ± 1 | 107 ± 1 |

COC/C(O)=[O+]/CC#N

| product | reaction energy (kcal/mol) | barrier (kcal/mol) |
|---|---|---|
| C[OH+]CC(=O)OCC#N | +3 ± 1 | 7 ± 1 |
| COCC1=[O+]CC(=N)O1 | 0 ± 1 | 36 ± 1 |
| COC/C(O)=[O+]/C=C=N | +20 ± 1 | 101 ± 1 |